Dissociation, calculated barrier (electronic energies, gas phase; closed-shell steps only)

barrier in kJ/mol
- CNC(C)(Br)/N=C\O → C/[NH+]=C(C)\N=C/O.[Br-]: 61 ± 3
- CC(=O)Nc1ccc(N=[N+]=[N-])cc1 → CC(=O)[NH+]=C1C=CC(=[N-])C=C1.N#N: 158 ± 9
- CC#C/C=N\C(=O)C[N+](=O)[O-] → C=[N+]([O-])[O-].CC#CC=[N+]=C=O: 259 ± 9
- [O-]/C(O)=N/Cc1ccco1 → O=C=NCc1ccco1.[OH-]: 197 ± 3
- CC/C(OCS)=C(/C)Br → C=[SH+].CC/C([O-])=C(/C)Br: 223 ± 9
- C=CNC(C)(N)SC=S → C=CNC(C)=[NH2+].S=C[S-]: 59 ± 3
- NCN(NCO)[Si@H](O)[C@H](N)S → NCN(NCO)[SiH](O)C=[NH2+].[SH-]: 145 ± 3